Lowest calculated barriers found (gas phase, no zero-point energy; reactants and products apart; closed-shell steps only; from a machine-learned potential)

reactant: C=C1C[C@@]12NN=C[C@@H]2F
product: C=CCC1=NN=CC1F
barrier: 230 ± 3 kJ/mol
reaction energy: -78 ± 3 kJ/mol

reactant: CC(N)=C=C(Cl)OC(=O)Br
product: CC(N)(C#CCl)OC(=O)Br
barrier: 96 ± 3 kJ/mol
reaction energy: +15 ± 3 kJ/mol

reactant: CC(N)=C=C(Cl)OC(=O)Br
product: CC(=N)C#COC(=O)Br.Cl
barrier: 116 ± 3 kJ/mol
reaction energy: +104 ± 3 kJ/mol

reactant: CC(N)=C=C(Cl)OC(=O)Br
product: C=C(N)C#COC(=O)Br.Cl
barrier: 167 ± 3 kJ/mol
reaction energy: +119 ± 3 kJ/mol

reactant: C#CN(C)CC.NOC1=CC1=O
product: CC[N+](C)=C=CC1(ON)C=C1[O-]
barrier: 44 ± 4 kJ/mol
reaction energy: +10 ± 4 kJ/mol

reactant: C[C@@H]1OC(=S)[C@@H]1O
product: C/C=C\O.O=C=S
barrier: 146 ± 2 kJ/mol
reaction energy: -77 ± 2 kJ/mol

reactant: C[C@@H]1OC(=S)[C@@H]1O
product: CC=O.OC=C=S
barrier: 192 ± 9 kJ/mol
reaction energy: +132 ± 2 kJ/mol

reactant: C[C@@H]1OC(=S)[C@@H]1O
product: C=CO/C(S)=C/O
barrier: 216 ± 2 kJ/mol
reaction energy: +70 ± 2 kJ/mol

reactant: C[C@@H]1OC(=S)[C@@H]1O
product: C[C@@H]1O[C@H](S)C1=O
barrier: 248 ± 2 kJ/mol
reaction energy: +18 ± 2 kJ/mol